Computed reactions and their energies (gas phase, no zero-point energy; closed-shell steps only; ±0.5 kcal/mol)

CC1NCCP1C

| product | reaction energy (kcal/mol) | kind |
|---|---|---|
| C/C=N/CCPC | 14.1 |  |
| C=NC(C)P(C)C | 12.1 |  |
| C=CP(C)CCN | 15.0 |  |
| CP1CCNCC1 | -0.6 |  |